Calculated start, saddle point and product (electronic energies, gas phase; ±0.6 kcal/mol)

C[N+](C)([O-])CC[N+](=O)[O-] → C[N+](C)(O)CC=[N+]([O-])[O-] ([1,4] hydrogen shift)

19
reactant, positions in Å
C -1.36 0.52 -0.53
N -0.34 0.61 0.55
C -0.05 2.05 0.81
O -0.83 0.04 1.69
C 0.94 -0.06 0.17
C 0.76 -1.55 0.09
N 0.50 -2.07 -1.30
O 0.45 -1.28 -2.23
O 0.36 -3.28 -1.39
H -1.61 -0.53 -0.65
H -0.99 0.94 -1.46
H -2.24 1.05 -0.16
H -0.97 2.51 1.11
H 0.36 2.52 -0.09
H 0.67 2.08 1.62
H 1.62 0.16 0.99
H 1.33 0.36 -0.76
H 1.65 -2.09 0.41
H -0.08 -1.85 0.71

19
transition state, 13.8 kcal/mol above the reactant
C -1.24 0.92 -0.77
N -0.31 0.63 0.35
C 0.09 1.85 1.05
O -0.95 -0.21 1.25
C 0.98 -0.16 -0.19
C 0.80 -1.57 0.14
N 0.33 -2.40 -0.93
O -0.30 -1.86 -1.85
O 0.52 -3.60 -0.86
H -1.46 -0.01 -1.27
H -0.75 1.62 -1.45
H -2.13 1.37 -0.34
H -0.80 2.37 1.39
H 0.65 2.48 0.36
H 0.70 1.56 1.90
H 1.81 0.28 0.36
H 1.03 0.08 -1.25
H 1.56 -2.08 0.71
H -0.35 -1.15 0.98

19
product, 13.5 kcal/mol relative to the reactant
C -1.25 0.91 -0.76
N -0.31 0.63 0.35
C 0.09 1.85 1.05
O -0.95 -0.20 1.26
C 1.00 -0.18 -0.20
C 0.86 -1.59 0.09
N 0.35 -2.39 -0.94
O -0.29 -1.84 -1.86
O 0.53 -3.61 -0.90
H -1.46 -0.03 -1.26
H -0.76 1.60 -1.45
H -2.14 1.36 -0.34
H -0.81 2.37 1.39
H 0.65 2.48 0.36
H 0.70 1.57 1.90
H 1.81 0.28 0.36
H 1.03 0.09 -1.25
H 1.58 -2.10 0.71
H -0.45 -1.09 1.05

Changing bonds at start, saddle and product (Å; atoms numbered as listed): C6-H19 1.09, 1.48, 1.70; O4-H19 2.26, 1.14, 1.04